Calculated relative energies of isomers, kcal/mol (electronic energies, gas phase; best shapes found; ±0.3 kcal/mol)

C=CCC(O)C=O  0.0
CC1COC=C1O  1.2
C=CCOCC=O  14.7
C=CCO/C=C/O  22.9
C=C[CH-]/[O+]=C\CO  57.5